Calculated start, saddle point and product (gas phase, electronic energies; machine-learned potential, ±3 kJ/mol)

CC1=C(C)[C@](O)(Br)[C@@H]1N → Br.CC1=C(C)C(N)C1=O (loss of hydrogen bromide)

Reactant (Å):
C -1.16 -0.44 -1.86
C -0.49 -0.19 -0.56
C 0.23 0.81 -0.04
C 0.70 2.15 -0.49
C 0.42 0.11 1.27
O -0.11 0.65 2.43
Br 2.33 -0.37 1.58
C -0.44 -1.07 0.68
N 0.07 -2.39 0.49
H -0.79 -1.37 -2.30
H -0.98 0.37 -2.57
H -2.23 -0.56 -1.73
H 1.79 2.19 -0.47
H 0.33 2.93 0.18
H 0.35 2.37 -1.49
H 0.37 1.46 2.64
H -1.38 -1.12 1.22
H 0.11 -2.89 1.36
H 1.02 -2.36 0.12

Transition state (Å), 79 kJ/mol above it:
C -1.06 -0.49 -1.93
C -0.66 -0.16 -0.55
C 0.03 0.88 0.02
C 0.59 2.17 -0.46
C 0.02 0.20 1.28
O 0.32 0.48 2.50
Br 2.82 -0.12 1.04
C -0.74 -0.99 0.72
N -0.05 -2.25 0.66
H -0.56 -1.42 -2.22
H -0.80 0.29 -2.63
H -2.13 -0.68 -1.97
H 1.68 2.08 -0.47
H 0.33 2.98 0.22
H 0.23 2.40 -1.45
H 1.17 0.96 2.49
H -1.75 -1.12 1.13
H -0.25 -2.82 1.47
H 0.95 -2.09 0.63

Product (Å), at 0 kJ/mol:
C -1.45 -0.38 -1.86
C -0.77 -0.20 -0.56
C 0.18 0.66 -0.09
C 0.91 1.82 -0.64
C 0.21 -0.05 1.21
O 0.88 -0.00 2.22
Br 3.44 2.00 2.26
C -0.92 -1.00 0.73
N -0.66 -2.42 0.63
H -1.33 -1.41 -2.19
H -1.06 0.29 -2.62
H -2.52 -0.21 -1.74
H 1.98 1.68 -0.56
H 0.66 2.73 -0.07
H 0.65 1.99 -1.68
H 2.30 1.11 2.30
H -1.87 -0.85 1.24
H -0.81 -2.88 1.51
H 0.31 -2.59 0.36

Changing bonds at start, saddle and product (Å; atoms numbered as listed): C5–Br7 1.99, 2.83, 3.96; O6–H16 0.96, 0.98, 1.81; Br7–H16 2.88, 2.45, 1.44